Loss of water, calculated (gas phase, no zero-point energy; products apart; closed-shell steps only)

(reaction energy, barrier; kJ/mol)
COCCC(N)(O)OC | COCCC(=N)OC.O | 37 ± 3 | 219 ± 3
COC(O)CC(F)(F)F | CO/C=C/C(F)(F)F.O | 72 ± 3 | 273 ± 3
CCC(C)(O)OC | C/C=C(\C)OC.O | 78 ± 1 | 275 ± 1
CCC(C)(CC)CCCO | C=CCC(C)(CC)CC.O | 43 ± 2 | 297 ± 2
COC(O)(CCN)C(F)F | COC(CCN)=C(F)F.O | 117 ± 3 | 327 ± 3
CC/C(O)=C(\F)C(C)C=C=O | CC=C=C(F)C(C)C=C=O.O | 112 ± 3 | 361 ± 3